Computed reactant, transition state and product (electronic energies, gas phase; from a machine-learned potential, ±3 kJ/mol)

CCNNC(C)CC → CC=N.CCC(C)N

Start (Å)
C -0.85 -1.70 1.65
C -1.67 -0.73 0.82
N -1.34 0.66 1.14
N -0.09 1.19 0.75
C 0.38 1.06 -0.63
C -0.73 1.44 -1.60
C 1.06 -0.26 -1.02
C 2.34 -0.52 -0.23
H -1.13 -2.72 1.43
H 0.22 -1.59 1.45
H -1.01 -1.51 2.71
H -1.56 -0.97 -0.24
H -2.72 -0.84 1.07
H -2.05 1.28 0.78
H 0.60 0.88 1.42
H 1.16 1.83 -0.72
H -1.15 2.41 -1.33
H -1.53 0.70 -1.60
H -0.34 1.50 -2.61
H 1.31 -0.21 -2.08
H 0.38 -1.10 -0.91
H 3.05 0.30 -0.37
H 2.82 -1.44 -0.55
H 2.15 -0.61 0.84

Saddle point (Å), 259 kJ/mol above the start
C -0.51 -1.37 2.88
C -1.26 -0.24 2.20
N -0.89 1.02 2.67
N -0.27 0.93 -0.07
C 0.18 0.87 -1.45
C -0.98 1.17 -2.37
C 0.85 -0.47 -1.80
C 2.06 -0.81 -0.95
H -0.73 -2.33 2.40
H 0.56 -1.19 2.84
H -0.80 -1.44 3.93
H -1.00 -0.20 1.08
H -2.35 -0.41 2.16
H -1.57 1.70 2.31
H 0.54 0.77 0.53
H 0.95 1.65 -1.56
H -1.45 2.12 -2.10
H -1.74 0.39 -2.29
H -0.65 1.23 -3.41
H 1.13 -0.41 -2.86
H 0.10 -1.26 -1.72
H 2.78 0.01 -0.96
H 2.56 -1.69 -1.34
H 1.79 -1.01 0.08

Product (Å), -72 kJ/mol from the start
C -0.87 -1.83 3.95
C -1.39 -0.59 3.31
N -0.69 0.08 2.49
N -0.56 0.75 -0.48
C 0.15 1.03 -1.73
C -0.87 1.31 -2.82
C 1.12 -0.07 -2.16
C 2.24 -0.32 -1.16
H -1.49 -2.69 3.67
H 0.15 -2.01 3.64
H -0.91 -1.75 5.04
H -1.12 -0.08 -0.60
H -2.41 -0.30 3.58
H -1.20 0.88 2.14
H 0.08 0.55 0.27
H 0.74 1.94 -1.56
H -1.54 2.11 -2.52
H -1.47 0.41 -3.00
H -0.38 1.58 -3.75
H 1.55 0.20 -3.12
H 0.55 -0.99 -2.31
H 2.82 0.59 -0.98
H 2.93 -1.09 -1.52
H 1.85 -0.66 -0.19

Bond lengths, start to saddle to product (Å; atoms in order): C2–H12 1.10, 1.16, 3.95; N3–N4 1.42, 2.81, 3.05; N4–H12 2.80, 1.77, 1.01


C=C=C/N=C1\CCCO1 → C=C/C=N\C1=CCCO1 ([1,5] hydrogen shift)

Start (Å)
C 2.28 -2.29 -0.25
C 1.93 -1.45 0.68
C 1.54 -0.65 1.66
N 0.23 -0.19 1.87
C -0.44 0.25 0.89
C -0.08 0.46 -0.56
C -1.14 1.46 -1.02
C -2.31 1.08 -0.12
O -1.72 0.65 1.11
H 2.67 -1.95 -1.20
H 2.19 -3.36 -0.11
H 2.25 -0.38 2.43
H -0.16 -0.49 -1.09
H 0.95 0.81 -0.66
H -1.38 1.38 -2.08
H -0.82 2.48 -0.81
H -2.97 1.91 0.11
H -2.89 0.26 -0.54

Saddle point (Å), 140 kJ/mol above the start
C 2.72 -1.46 -0.41
C 1.87 -0.76 0.34
C 1.30 -0.82 1.60
N 0.04 -0.46 1.90
C -0.67 0.01 0.91
C -0.35 0.05 -0.48
C -1.25 1.12 -1.07
C -2.36 1.18 -0.02
O -1.74 0.79 1.21
H 3.16 -1.03 -1.31
H 2.97 -2.49 -0.19
H 1.94 -0.97 2.46
H -0.24 -0.89 -1.01
H 1.04 0.12 -0.29
H -1.63 0.86 -2.06
H -0.73 2.07 -1.14
H -2.77 2.18 0.13
H -3.17 0.48 -0.24

Product (Å), -22 kJ/mol from the start
C 3.37 -0.83 0.51
C 2.07 -0.51 0.45
C 1.10 -1.20 1.30
N -0.17 -1.03 1.34
C -0.79 -0.19 0.42
C -0.87 -0.24 -0.91
C -1.77 0.88 -1.37
C -2.39 1.32 -0.03
O -1.53 0.79 1.01
H 4.10 -0.33 -0.10
H 3.72 -1.61 1.17
H 1.51 -1.91 2.00
H -0.37 -0.95 -1.54
H 1.71 0.26 -0.22
H -2.53 0.57 -2.08
H -1.19 1.69 -1.83
H -2.45 2.39 0.10
H -3.37 0.87 0.10

Changing bonds at start, saddle and product (Å; atoms numbered as listed): C6–H14 1.09, 1.40, 2.72; C2–H14 2.80, 1.37, 1.08